Substituent effects on [R]CC(=O)F with chloride (loss of fluoride), calculated (gas phase, no zero-point energy; relative to the pair in contact; products in contact; closed-shell steps only; lowest routes found)

R = dimethylphosphino: CP(C)CC(=O)F.[Cl-] → CP(C)CCl.[C-]#[O+].[F-]

R,barrier / kJ/mol,reaction energy / kJ/mol
phenoxy,247 ± 4,138 ± 4
acetoxy,248 ± 3,166 ± 3
H,249 ± 2,189 ± 2
allyl,250 ± 2,166 ± 2
isopropenyl,251 ± 2,176 ± 2
dimethylphosphino,264 ± 2,178 ± 2
cyclopropyl,269 ± 3,188 ± 2
fluoromethyl,270 ± 2,178 ± 2
chloromethyl,271 ± 2,177 ± 2
methoxymethyl,272 ± 2,181 ± 2
cyclobutyl,272 ± 3,185 ± 3
trifluoromethyl,275 ± 3,167 ± 3
methylthio,279 ± 2,184 ± 2
hydroxymethyl,280 ± 2,207 ± 2
tert-butyl,282 ± 3,168 ± 3